Lowest calculated barriers found (gas phase, no zero-point energy; reactants and products apart; closed-shell steps only; machine-learned potential)

product, barrier, reaction energy (eV)

Reactions of OCOCCC1CO1
C=O.OCCC1CO1	2.16 ± 0.01	0.72 ± 0.01  (loss of formaldehyde)
O=CCCCOCO	2.67 ± 0.09	-0.97 ± 0.01
CC(=O)CCOCO	2.71 ± 0.09	-1.24 ± 0.01
OC/C=C\COCO	2.76 ± 0.01	-0.29 ± 0.01
[CH2-]/[O+]=C/CCOCO	3.53 ± 0.01	2.08 ± 0.01  (ring opening)

---

Reactions of CC(C#N)N=C=O
C=CC#N.N#CO	2.67 ± 0.02	1.67 ± 0.02
C=CC#N.N=C=O	3.27 ± 0.02	0.60 ± 0.02  (loss of isocyanic acid)
CC1(N=C=O)C=N1	3.46 ± 0.09	1.53 ± 0.02
C/C(C#N)=N/C=O	3.71 ± 0.02	0.66 ± 0.02  ([1,3] hydrogen shift)
CC1=NC1N=C=O	3.85 ± 0.09	1.33 ± 0.02
CC(C#N)OC#N	3.89 ± 0.02	1.19 ± 0.02  ([1,3] shift of a group)
C[C-](C#N)[N+]#CO	4.00 ± 0.02	2.16 ± 0.02  ([1,4] hydrogen shift)
N#CC1CC(O)=N1	4.28 ± 0.02	0.94 ± 0.02
CC(=N)C#N.[C-]#[O+]	4.43 ± 0.02	0.65 ± 0.02  (loss of carbon monoxide)
CC1=C=NC(=O)N1	5.18 ± 0.09	2.66 ± 0.09

---

Reactions of CCCOC=N
C=CC.NC=O	2.19 ± 0.02	0.19 ± 0.02  (loss of propene)
CCCNC=O	2.39 ± 0.02	-0.66 ± 0.02  ([1,3] shift of a group)
C#N.CCCO	2.91 ± 0.02	0.64 ± 0.02  (loss of hydrogen cyanide)
C=CC.N=CO	3.01 ± 0.02	0.66 ± 0.02  (loss of propene)
CCCO.[C-]#[NH+]	3.41 ± 0.02	1.30 ± 0.02
C=N.CCC=O	3.78 ± 0.02	0.94 ± 0.02
NC1CCCO1	3.83 ± 0.02	-0.19 ± 0.02

---

Reactions of CS/N=C(\C)[SiH2]C=O
CSN/C(C)=[SiH]/C=O	2.15 ± 0.02	0.93 ± 0.02  ([1,3] hydrogen shift)
CSN/C(C)=[SiH]\C=O	2.16 ± 0.02	0.74 ± 0.02  ([1,3] hydrogen shift)
C=C1[SiH2]C(O)N1SC	2.23 ± 0.02	0.44 ± 0.02
CSN1C(C)=[SiH]C1O	2.54 ± 0.02	1.07 ± 0.02
CS/N=C(C)/[SiH]=C/O	2.63 ± 0.02	0.95 ± 0.03  ([1,3] hydrogen shift)

---

Reactions of C/C(=C/C(C)O)CS
C/C=C/C(C)=C\S.O	2.65 ± 0.03	0.33 ± 0.02  (loss of water)
C/C=C\C(C)=C\S.O	2.83 ± 0.02	0.48 ± 0.02  (loss of water)
C=C/C=C(/C)CS.O	3.05 ± 0.02	0.44 ± 0.02  (loss of water)
C[C@@H]1O[C@@H]1[C@@H](C)CS	3.34 ± 0.02	0.47 ± 0.02
C=C(/C=C\C)CS.O	3.75 ± 0.02	0.60 ± 0.02  (loss of water)

---

Reactions of C=CN(C)C.NC(=O)C[SiH3]
CC(OC(=N)C[SiH3])N(C)C	0.99 ± 0.03	-0.10 ± 0.03  (addition)
CN(C)CC[SiH2]CC(N)=O	1.43 ± 0.03	-1.17 ± 0.03  (addition)
CC([SiH2]CC(N)=O)N(C)C	3.00 ± 0.03	-0.99 ± 0.03  (addition)
CN(C)C([SiH3])CCC(N)=O	3.20 ± 0.03	-0.62 ± 0.03
C=C(N(C)C)C(N)(O)C[SiH3]	3.24 ± 0.03	0.22 ± 0.03  (addition)

---

Reactions of C#N.CS(=O)CC(N)=O
CS(=O)/C=C(\N)OC=N	1.87 ± 0.03	0.66 ± 0.03  (addition)
C[S+](/C=C(\N)[O-])OC=N	2.10 ± 0.03	0.65 ± 0.03  (addition)
[CH2-][S+](CC(N)=O)OC=N	2.35 ± 0.03	0.67 ± 0.03  (addition)

---

Reactions of CC#CC#CSC1CN1C
CC#CC(=C=S)C/C=N/C	2.03 ± 0.03	-1.24 ± 0.03
CC#CC(=C=S)C/C=N\C	2.14 ± 0.04	-1.08 ± 0.03
CC#CC#CSC/C=N/C	2.50 ± 0.09	-0.80 ± 0.03
CC#CC=C=S.CN1C=C1	3.09 ± 0.03	2.41 ± 0.03
CC=C=C=C1SC12CN2C	3.88 ± 0.09	0.33 ± 0.03
CC1=C=C=CS[C@@H]2[C@H]1N2C	4.43 ± 0.03	-0.05 ± 0.03